Isomers by computed energy, kcal/mol (electronic energies, gas phase; best shapes found; machine-learned potential, ±0.6 kcal/mol)

isomer,energy
CC1=COC(Br)C=C1,0
C/C(C=O)=C/C=C\Br,7
CC1=C[C@@H](C=O)[C@H]1Br,16
CC1=C[C@@H]2[C@H](Br)O[C@H]12,36

isomer,energy
O=C(O)SC(Cl)CF,0
O=C(F)OCC(S)Cl,2
O=C(F)SC(Cl)CO,5
O[C@@]1(F)OC[C@H](Cl)S1,9